Loss of methanethiol, calculated barrier (electronic energies, gas phase; closed-shell steps only; from a machine-learned potential)

barrier in kcal/mol
CS[C@@]1(O)C[C@]1(C)[C@H](C)CBr>>CS.C[C@H](CBr)[C@@]1(C)CC1=O  55.4 ± 0.8
CNCC(C)(CS)SC>>CNC/C(C)=C/S.CS  72.0 ± 0.7
CNCC(C)(CS)SC>>C=C(CNC)SC.CS  82.4 ± 2.1
CSC(C)(C)/C(O)=C/N>>CC(C)=C(O)C=N.CS  55.1 ± 2.1
CSC(C[SiH2]CN)/C(Cl)=C\N>>CS.N=C/C(Cl)=C/C[SiH2]CN  35.9 ± 0.8
CS[C@H]1C=C[C@H](Cl)C=C1>>CS.Clc1ccccc1  41.0 ± 0.7